Isomers by computed energy, kJ/mol (gas phase, electronic energies; best shapes found)

isomer,energy
CCC(O)CC(=S)CF,0
C/C=C\CC(O)(S)CF,5 ± 3
CC[C@@H]1C[C@](S)(CF)O1,26 ± 3

isomer,energy
C=C/C=[O+]/C,0
C=CC[O+]=C,73 ± 1
C[O+]1C=CC1,134 ± 1
C=C[C][OH+]C,313 ± 1

isomer,energy
NC/C=C(/F)C=S,0
F[C@H]1NC[C@@H]1C=S,16 ± 2
C/N=C\C(F)C=S,31 ± 2
F/C(=C/S)C1CN1,50 ± 2
F[C@@H](C=S)[C@@H]1CN1,57 ± 2
[CH2-]/[NH+]=C/C(F)C=S,138 ± 2

isomer,energy
CC(C)SPC=N,0
CC(C)NC(P)=S,1 ± 2
CC(C)SC(N)=P,30 ± 2
CC(C)SC(=N)P,34 ± 2